Calculated reaction energies (gas phase, no zero-point energy; relative to separate molecules; products apart, ions in contact; closed-shell steps only; machine-learned potential)

Start: CC([O-])(F)CC#N

| product | reaction energy (kJ/mol) |
|---|---|
| C/C([O-])=C\C#N.F | -49 ± 2 |
| CC(O)(F)[CH-]C#N | 63 ± 2 |
| CC(=O)CF.[C-]#N | 90 ± 2 |
| C=C(C)F.N#C[O-] | 10 ± 2 |
| C.N#C/C=C(\[O-])F | -42 ± 2 |
| C[C@H](C#N)[C@H]([O-])F | 14 ± 2 |

---

Start: N[C@H](S)[C@H](N)CC1=C[C@@H]1O

| product | reaction energy (kJ/mol) |
|---|---|
| N[C@H](CC1=C[C@@H]1O)[C@H]([NH3+])[S-] | 61 ± 3 |

---

Start: O[SiH2]O[C@]1(CBr)C[C@@H]1O

| product | reaction energy (kJ/mol) |
|---|---|
| CC(C=O)(CBr)O[SiH2]O | -76 ± 3 |
| OCC[C-](CBr)/[O+]=[SiH]\O | 164 ± 3 |
| O.O[SiH2]OC1(CBr)C=C1 | 135 ± 3 |
| OC1C=C1CBr.O[SiH2]O | 146 ± 3 |

---

Start: C/C=C(\CO)C(F)(C=O)ON

| product | reaction energy (kJ/mol) |
|---|---|
| CC/C(CO)=C(/F)C=O.N=O | 126 ± 3 |
| C/C=C/C(F)(C=O)ON.C=O | 76 ± 3 |

---

Start: CCCON=C(C)C

| product | reaction energy (kJ/mol) |
|---|---|
| C=CC.CC(C)N=O | 144 ± 2 |
| C=C(C)NOCCC | 61 ± 2 |
| C=C(C)N=O.CCC | 130 ± 2 |

---

Start: CNC1N=CN1.Cc1cn[nH]c1S

| product | reaction energy (kJ/mol) |
|---|---|
| CN[C@H]1NCN1[C@@]1(C)C=NNC1=S | -13 ± 4 |

---

Start: FC1(Cl)O[SiH2]1.N#CCOC=O

| product | reaction energy (kJ/mol) |
|---|---|
| N#CCO[SiH2]C(F)(Cl)OC=O | -171 ± 3 |
| C=O.N#CCO[Si@H]1O[C@@]1(F)Cl | -73 ± 3 |

---

Start: C=C1C(N)=C=CC=C1O

| product | reaction energy (kJ/mol) |
|---|---|
| C=C1C(=N)C=CC=C1O | -189 ± 9 |
| C=C=C(O)/C=C\C#CN | 77 ± 9 |
| C=C1C(=O)CC=C=C1N | -32 ± 9 |
| C=C1C(=O)C=CC=C1N | -225 ± 9 |